Calculated reactions, lowest barriers found (electronic energies, gas phase; relative to the pair in contact; products in contact)

From C#Cc1ccncc1.C=[N+]([O-])[O-]
  O=[N+]([O-])CC=C=C1C=C[N-]C=C1   barrier 0.45 ± 0.04 eV   reaction energy -0.48 ± 0.04 eV
  [CH2-][N+](=O)OC=C=C1C=C[N-]C=C1   barrier 0.80 ± 0.04 eV   reaction energy 0.62 ± 0.04 eV
  C#CC1=C=C[N-]C=C1.C[N+](=O)[O-]   barrier 1.33 ± 0.04 eV   reaction energy 1.24 ± 0.04 eV
  C#Cc1cc[n+](CN([O-])[O-])cc1   barrier 1.38 ± 0.04 eV   reaction energy 1.04 ± 0.10 eV